Computed reactions and their energies (gas phase, electronic energies; reactants and products apart)

Reactant: Br.CCCCCl
Product: Br.C=CCC.Cl
Reaction energy: +80 ± 2 kJ/mol

Reactant: Br.CCCCCl
Product: CCCCBr.Cl
Reaction energy: -10 ± 2 kJ/mol

Reactant: Br.CCCCCl
Product: C.ClCCCBr
Reaction energy: -2 ± 2 kJ/mol

Reactant: Br.CCCCCl
Product: CBr.CCCCl
Reaction energy: +15 ± 2 kJ/mol

Reactant: Br.FC(F)(F)c1ccc(CCCl)cc1
Product: FC(F)(F)[C@H]1C=C[C@@](Br)(CCCl)C=C1
Reaction energy: +50 ± 4 kJ/mol

Reactant: Br.FC(F)(F)c1ccc(CCCl)cc1
Product: FC(F)(F)C1=CC(Br)C(CCCl)=CC1
Reaction energy: +49 ± 4 kJ/mol

Reactant: Br.FC(F)(F)c1ccc(CCCl)cc1
Product: FC(F)(F)C1=CC=C(CCCl)C(Br)C1
Reaction energy: +43 ± 4 kJ/mol

Reactant: Br.FC(F)(F)c1ccc(CCCl)cc1
Product: FC(F)(F)C1=CC=C(CCCl)CC1Br
Reaction energy: +46 ± 4 kJ/mol

Reactant: Br.FC(F)(F)c1ccc(CCCl)cc1
Product: FC(F)(F)C1=C[C@@H](Br)[C@H](CCCl)C=C1
Reaction energy: +59 ± 4 kJ/mol

Reactant: Br.FC(F)(F)c1ccc(CCCl)cc1
Product: FC(F)(F)C1(Br)C=CC(CCCl)=CC1
Reaction energy: +58 ± 4 kJ/mol